Loss of hydrogen chloride, calculated (gas phase, no zero-point energy; products apart; closed-shell steps only; machine-learned potential, ±0.6 kcal/mol)

reaction energy, barrier in kcal/mol
- CCC(Cl)(C=O)CS[SiH2]C → CC/C(C=O)=C/S[SiH2]C.Cl: 13.9, 56.5
- C/C=C(\CCl)C(C)(C)O → C=CC(=C)C(C)(C)O.Cl: 18.3, 46.2
- S/C=C(\Cl)CCCl → Cl.SC=C=CCCl: 33.6, 68.0
- CC(Cl)C=C1CC1 → C/C=C/C1=CC1.Cl: 28.7, 47.5
- CCCC(Cl)(CC)NC → CC/C=C(\CC)NC.Cl: 20.7, 76.4
- CO[C@H](Cl)[C@@H](C)Br → CO/C=C(/C)Br.Cl: 21.3, 44.5